Easiest computed reactions found for C#Cc1ccccn1, by partner (electronic energies, gas phase; relative to separate molecules; closed-shell steps only; from a machine-learned potential, ±0.03 eV)

| partner | products | barrier (eV) | reaction energy (eV) |
|---|---|---|---|
| dimethylborane | CB(C)/C=C/c1ccccn1 | 0.30 | -2.29 |
| formonitrile oxide | c1ccc(-c2ccno2)nc1 | 0.57 | -3.64 |
| phosphaethene | C#CC1=N[C@@H]2C=C[C@H]1CP2 | 0.65 | -0.58 |
| 1-methoxybutadiene | COC1C=CCC(c2ccccn2)=C1 | 1.00 | -2.51 |
| cyclopentadiene | C#CC1=N[C@@H]2C=C[C@H]1[C@@H]1CC=C[C@@H]12 | 1.22 | -0.18 |
| imidazole | C1=N[C@@H]2C=C(c3ccccn3)[C@H]1N2 | 1.35 | -0.50 |
| formic acid | O=CO/C=C/c1ccccn1 | 1.49 | -1.32 |
| hydroxyborane | BOC1C=CC=C(C#C)N1 | 1.58 | 0.43 |
| hydrogen cyanide | C1=CC=NC2C=CC=NC=12 | 1.65 | 1.17 |
| dimethylamine | C#CC1(N(C)C)C=CCC=N1 | 1.93 | 0.65 |
| hydroxylamine | C=C(ON)c1ccccn1 | 2.17 | -1.50 |